Computed reactions, easiest found (gas phase, electronic energies; relative to separate molecules; machine-learned potential, ±0.8 kcal/mol)

CPCC1=CC1.C[C@]1(F)N[C@H]1Br
* CPC[C-]1CC1[NH+]1C(Br)C1(C)F, barrier 42.9 kcal/mol; ΔE +36.9 kcal/mol
C#[N+][O-].COC(=O)OCCCO
* CO/C=N\OC(=O)OCCCO, barrier 40.1 kcal/mol; ΔE -23.9 kcal/mol